Calculated reactions, lowest barriers found (gas phase, electronic energies; reactants and products apart; closed-shell steps only)

product, barrier, reaction energy (kJ/mol)

Start: CC1=C(C(=O)Br)[C@@]2(Br)C[C@@H]12
CC1=CCC(Br)=C1C(=O)Br	105 ± 3	-170 ± 3
Br.C=C1C(=C=O)[C@@]2(Br)C[C@@H]12	173 ± 3	+112 ± 3
C=C1CCC(Br)=C1C(=O)Br	272 ± 3	-159 ± 3
Start: C=C(O)/N=C/C.O=c1oscc1O
C/C=N/C(C)=O.O=c1oscc1O	96 ± 4	-64 ± 4
C[C@@H]1N=C(O)C[C@]2(OSC=C2O)O1	106 ± 4	-71 ± 4
Start: C=C1NN(O)OC1C
C=C(NN=O)C(C)O	111 ± 2	-130 ± 3
C=C1N=NOC1C.O	115 ± 2	-147 ± 2
CC(=N)C(C)ON=O	166 ± 2	-111 ± 3
C=C(/[NH+]=N\O)C(C)[O-]	178 ± 3	+145 ± 3
C=C(/N=N\O)C(C)O	179 ± 3	-111 ± 3
C=C(N)C(C)ON=O	180 ± 3	-99 ± 3
Start: BrC1CC=CC1
Br.C1=CCC=C1	214 ± 2	+69 ± 2
BrC1C=CC=C1.[H][H]	276 ± 2	+141 ± 2
BrCC1C=CC1	337 ± 2	+104 ± 2
Start: CC1=CCC(O)(O)C(Cl)=C1
CC1=CCC(=O)C(Cl)=C1.O	180 ± 3	+19 ± 3
CC1=CC(Cl)C(O)(O)C=C1	186 ± 3	+6 ± 3
CC1=C[C@@]2(Cl)O[C@@]2(O)CC1	217 ± 3	+43 ± 3
Cc1ccc(O)c(Cl)c1.O	223 ± 3	-66 ± 3
CC1=CC(Cl)=C(O)CC1O	245 ± 3	+5 ± 3
CC(=C/CC(=O)O)/C=C/Cl	299 ± 3	-14 ± 3
C/C=C(C)\C=C(\Cl)C(=O)O	350 ± 3	+9 ± 3
Start: CC1=CC1/C=C(/C)ON
CC1=CC=C(C)ONC1	190 ± 3	-206 ± 3
C=C=C/C=C/C(C)ON	203 ± 3	-75 ± 3
C=C(C)/C=C/C(=C)ON	270 ± 3	-154 ± 3
C=C=CC1C=C1C.NO	341 ± 3	+129 ± 3
Start: C=C(C)CC(C)C(C)=O
C=C1C[C@@H](C)[C@@](C)(O)C1	191 ± 2	-13 ± 2
C=C1C[C@@H](C)[C@](C)(O)C1	197 ± 2	-11 ± 2
C=C(C)CO/C(C)=C\C	212 ± 2	+89 ± 2
C=C(C)C.C=CC(C)=O	231 ± 2	+96 ± 2
C=C(C)CO/C(C)=C/C	234 ± 2	+86 ± 2
CC1=C[C@@H](C)[C@@](C)(O)C1	250 ± 2	-26 ± 2
CC1=C(C)OC(C)(C)C1	265 ± 2	-27 ± 2
C=C(C)CC(C)C(=C)O	286 ± 2	+46 ± 2
C=C(C)C/C(C)=C(/C)O	296 ± 2	+38 ± 2
Start: O=CO[C@@H]1[C@@H]2C(=O)[C@]12F
O=C1CC=C1F.O=C=O	151 ± 3	-190 ± 3
O=COC(=O)C1(F)C=C1	164 ± 3	-39 ± 3
O=C=C/C(F)=C\OC=O	176 ± 3	-115 ± 3
O=C[C@@H]1C(=O)[C@]1(F)C=O	264 ± 3	+13 ± 3
Start: CCC1OB1C(=O)Cl
CCC1O[B-]1(Cl)C#[O+]	16 ± 2	-77 ± 2
Cl.[O+]#C[B-]12CCC1O2	220 ± 3	+131 ± 2
CC[B-](Cl)(C#[O+])C=O	260 ± 2	-68 ± 2
Start: CCC(C=C=S)CN
C=N.CC/C=C\C=S	234 ± 3	+77 ± 2
C=N.CC/C=C/C=S	234 ± 3	+69 ± 2
C#CS.C/C=C/CN	242 ± 2	+167 ± 2
NCC1C=C(S)CC1	250 ± 2	-76 ± 2
C=N.CCCC=C=S	433 ± 2	+96 ± 2
Start: C=CC(=N)CF.C[C@@H]1N[C@H]1Cl
C[C@H]1[C@H](Cl)N1C/C=C(\N)CF	90 ± 3	-76 ± 3
C[C@@H]1N[C@]1(Cl)C/C=C(\N)CF	172 ± 3	-106 ± 3
Start: CC(C)=C1C[C@@H](C)[C@@](O)(Cl)O1
CC(C)=C1CC(C)C(=O)O1.Cl	82 ± 3	-7 ± 3